Easiest reactions found, calculated (gas phase, electronic energies; reactants and products apart; closed-shell steps only)

Reactions of CC1=[NH+]C[BH2-]O1

| product | barrier (eV) | reaction energy (eV) | kind |
|---|---|---|---|
| CC1NCBO1 | 1.86 ± 0.02 | -0.39 ± 0.02 | hydrogen shift |
| CBOC(C)=N | 2.10 ± 0.02 | -0.49 ± 0.02 |  |
| BOC1(C)CN1 | 2.47 ± 0.02 | 1.04 ± 0.02 | [1,3] shift of a group |
| C=C1[NH2+]C[BH2-]O1 | 3.58 ± 0.02 | 1.40 ± 0.02 | [1,3] hydrogen shift |
| BCN=C=O.C | 4.63 ± 0.02 | 1.70 ± 0.02 | loss of methane |

Reactions of C=NC(=O)C(CC)CO

| product | barrier (eV) | reaction energy (eV) | kind |
|---|---|---|---|
| C=N/C(O)=C/CC.C=O | 1.98 ± 0.03 | 1.47 ± 0.03 | loss of formaldehyde |
| CC/C=C/O.CN=C=O | 2.07 ± 0.03 | 0.37 ± 0.03 |  |
| C/C=C/CO.CN=C=O | 2.11 ± 0.03 | 0.49 ± 0.03 |  |
| C/C=C\CO.CN=C=O | 2.12 ± 0.03 | 0.56 ± 0.03 |  |
| C=N[C@@]1(O)OC[C@@H]1CC | 2.22 ± 0.03 | 0.66 ± 0.03 |  |
| C#N.CCC(C=O)CO | 3.46 ± 0.03 | 0.63 ± 0.03 | loss of hydrogen cyanide |
| C[C@@H]1CNC(=O)[C@H]1CO | 3.69 ± 0.03 | -1.25 ± 0.03 |  |
| C=NC(=O)CCC.C=O | 4.10 ± 0.03 | 0.89 ± 0.03 | loss of formaldehyde |

Reactions of C#CC(C)(C)[C@@]1(Cl)C[C@@H]1CCl

| product | barrier (eV) | reaction energy (eV) | kind |
|---|---|---|---|
| C#CC(C)(C)C(=C)C(Cl)CCl | 2.53 ± 0.09 | -0.14 ± 0.03 |  |
| C=C(Cl)C(C=C=C(C)C)CCl | 2.82 ± 0.04 | -0.38 ± 0.03 |  |
| C=C=C(C)C.ClCC1=C(Cl)C1 | 3.19 ± 0.03 | 2.21 ± 0.03 |  |
| C=C=C(C)C.ClCC1C=C1Cl | 3.23 ± 0.03 | 2.19 ± 0.03 |  |
| C#CC(C)(C)C(C)(Cl)/C=C/Cl | 3.38 ± 0.09 | -0.22 ± 0.03 |  |
| C#CC(C)(C)C(Cl)C(=C)CCl | 3.39 ± 0.03 | -0.12 ± 0.03 |  |
| C=C1[C@H]2[C@H](CCl)[C@@]2(Cl)C1(C)C | 4.12 ± 0.09 | -0.37 ± 0.03 |  |

Reactions of CCC(F)=C=C(F)Br

| product | barrier (eV) | reaction energy (eV) | kind |
|---|---|---|---|
| Br.C/C=C(\F)C#CF | 2.21 ± 0.02 | 1.23 ± 0.03 | loss of hydrogen bromide |
| CCC(F)(Br)C#CF | 2.21 ± 0.02 | 0.54 ± 0.02 | [1,3] shift of a group |
| CCC#CC(F)(F)Br | 2.53 ± 0.02 | -0.32 ± 0.02 | [1,3] shift of a group |
| C/C=C(F)/C=C(/F)Br | 2.68 ± 0.02 | -0.79 ± 0.02 | [1,3] hydrogen shift |
| C/C=C(\F)C#CBr.F | 2.85 ± 0.02 | 0.49 ± 0.03 | loss of hydrogen fluoride |
| C/C=C(/F)C#CBr.F | 2.87 ± 0.02 | 0.49 ± 0.03 | loss of hydrogen fluoride |

Reactions of C=C=C(CC)B(C)C

| product | barrier (eV) | reaction energy (eV) | kind |
|---|---|---|---|
| C=C.CC#CB(C)C | 2.40 ± 0.03 | 0.88 ± 0.02 | loss of ethylene |
| C=C1[C@@H](B(C)C)[C@H]1C | 3.57 ± 0.09 | 0.39 ± 0.02 |  |
| CCC#CB(C)CC | 4.57 ± 0.03 | -0.14 ± 0.02 |  |

Reactions of CCC[C@@H]1C(=O)[C@H]1Cl

| product | barrier (eV) | reaction energy (eV) | kind |
|---|---|---|---|
| CCC/C=C/C(=O)Cl | 1.12 ± 0.02 | -1.57 ± 0.02 |  |
| CC/C=C/C(=O)CCl | 1.88 ± 0.03 | -1.21 ± 0.02 |  |
| CCCC1=CC1=O.Cl | 2.81 ± 0.02 | 0.56 ± 0.02 | loss of hydrogen chloride |
| C=CC.OC1=CC1Cl | 3.02 ± 0.02 | 1.65 ± 0.02 | loss of propene |
| CCC/C(C=O)=C/Cl | 3.18 ± 0.02 | -1.00 ± 0.02 |  |

Reactions of O=C=C([C@@H](O)F)[C@@]1(F)N[C@@H]1F

| product | barrier (eV) | reaction energy (eV) | kind |
|---|---|---|---|
| F.O=C=C(C=O)[C@@]1(F)N[C@@H]1F | 1.69 ± 0.03 | 0.14 ± 0.03 | loss of hydrogen fluoride |
| O=C1N[C@H](F)C(F)=C1[C@@H](O)F | 1.76 ± 0.03 | -2.07 ± 0.03 | [1,3] shift of a group |
| O=C1C([C@@H](O)F)=C(F)N[C@@H]1F | 1.95 ± 0.03 | -1.62 ± 0.03 | [1,3] shift of a group |
| N=C(F)/C(F)=C(\C=O)C(O)F | 2.13 ± 0.03 | -0.91 ± 0.03 |  |
| O=C=C[C@@]1(F)N[C@@H]1F.O=CF | 2.79 ± 0.03 | 0.36 ± 0.03 |  |

Reactions of COC/[O+]=C(/Cl)Cc1cccs1

| product | barrier (eV) | reaction energy (eV) | kind |
|---|---|---|---|
| C[OH+]CO/C(Cl)=C\c1cccs1 | 1.24 ± 0.04 | 0.48 ± 0.04 | [1,5] hydrogen shift |

Reactions of C=N/C(OC)=C(/C)F

| product | barrier (eV) | reaction energy (eV) | kind |
|---|---|---|---|
| C=C(F)/C(=N\C)OC | 2.10 ± 0.03 | -0.43 ± 0.02 | [1,5] hydrogen shift |
| C/N=C1\OCC1(C)F | 2.42 ± 0.09 | -0.66 ± 0.02 |  |
| C=O.CN=C=C(C)F | 2.43 ± 0.03 | 1.04 ± 0.02 | loss of formaldehyde |
| C=C=C(N=C)OC.F | 3.27 ± 0.02 | 1.05 ± 0.03 | loss of hydrogen fluoride |

Reactions of BC/C(C)=C(\C)C(S)S

| product | barrier (eV) | reaction energy (eV) | kind |
|---|---|---|---|
| BC/C(C)=C(\C)C=S.S | 1.99 ± 0.03 | 0.56 ± 0.03 | loss of hydrogen sulfide |

Reactions of C#CC(SCC)C(C)C

| product | barrier (eV) | reaction energy (eV) | kind |
|---|---|---|---|
| C=C=CC(C)C.CC=S | 1.78 ± 0.03 | 0.86 ± 0.03 |  |
| CC[S+]1C=[C-]C1C(C)C | 2.44 ± 0.03 | 2.39 ± 0.03 | ring closure (ring of 4) |
| C=C=CSCC.C=CC | 2.61 ± 0.03 | 1.02 ± 0.03 | loss of propene |
| CC[S+]1[C-]2CCC(C)C21 | 3.24 ± 0.03 | 1.08 ± 0.03 |  |
| C.C#CC(C=C)SCC | 4.12 ± 0.09 | 1.04 ± 0.03 | loss of methane |
| C#C.CCSC=C(C)C | 4.15 ± 0.03 | 1.01 ± 0.03 | loss of acetylene |
| C=S.CC=C=CC(C)C | 4.18 ± 0.03 | 1.04 ± 0.03 |  |

Reactions of C=C1NC1=C.CP1CC1C=O

| product | barrier (eV) | reaction energy (eV) | kind |
|---|---|---|---|
| CP1C[C@@H]1[C@@H]1CC2=C(CO1)N2 | 1.87 ± 0.03 | 0.55 ± 0.03 | [4+2] cycloaddition |
| CP1C[C@@H]1[C@H]1CC2=C(CO1)N2 | 2.05 ± 0.03 | 0.47 ± 0.03 | [4+2] cycloaddition |
| C=C1NC1CO/C=C1\CP1C | 2.31 ± 0.03 | -0.14 ± 0.03 | addition |